Computed reactions, easiest found (gas phase, electronic energies; relative to separate molecules; closed-shell steps only; machine-learned potential, ±0.03 eV)

{
 "reactant": "C[C@]12C[C@@](O)(F)S[C@H]1O2",
 "reactions_ev": [
  {
   "product": "C[C@@]1(CC(=O)F)O[C@@H]1S",
   "barrier": 1.82,
   "reaction_energy": -0.11
  },
  {
   "product": "CC1(C)OC1SC(=O)F",
   "barrier": 3.76,
   "reaction_energy": -0.12
  }
 ]
}
{
 "reactant": "CC1=C[C@H](C)[C@@H](C)N[C@H]1C",
 "reactions_ev": [
  {
   "product": "CC1=C[C-](C)[C@@H](C)[NH2+][C@H]1C",
   "barrier": 2.94,
   "reaction_energy": 2.54,
   "type": "hydrogen shift"
  },
  {
   "product": "C=CN[C@@H](C)[C@H](C)/C=C\\C",
   "barrier": 3.27,
   "reaction_energy": 0.98
  },
  {
   "product": "C/C=N\\[C@H](C)[C@@H](C)/C=C/C",
   "barrier": 4.41,
   "reaction_energy": 0.84
  }
 ]
}
{
 "reactant": "C=C(O)C1CS1.N=C(C=O)CCl",
 "reactions_ev": [
  {
   "product": "N[C@](C=O)(CCl)CC(=O)[C@@H]1CS1",
   "barrier": 0.6,
   "reaction_energy": -1.26,
   "type": "addition"
  }
 ]
}